Isomers, calculated energies in kcal/mol (gas phase, electronic energies; best shapes found; machine-learned potential, ±0.6 kcal/mol)

COCCC(=O)OC1(O)CCC(=O)O1  0.0
COCCC(=O)OC(=O)CCC(=O)O  0.8
COCCC(=O)OC1(O)CC=C(O)O1  26.0
COCCC(=O)OC(=O)CC=C(O)O  27.6

---

C=C1CCC(SC)C1  0.0
C=C1CCC1CSC  21.2
C#CCCCCSC  29.2